Lowest calculated barriers found (gas phase, no zero-point energy; reactants and products apart; closed-shell steps only; machine-learned potential)

**C=C1SC1(C)F.COC(C)C=O**
1. CO[C@H](C)[C@@H]1CC(=S)[C@](C)(F)O1; barrier 32.0 ± 0.9 kcal/mol; energy change -44.3 ± 0.8 kcal/mol
2. CO/C(C)=C/O[C@]1(C)S[C@]1(C)F; barrier 39.8 ± 0.8 kcal/mol; energy change -19.3 ± 0.8 kcal/mol  (addition)
**NC[C@H]1C(S)=CSC[C@@H]1O**
1. NC[C@H]1C(=S)CSC[C@@H]1O; barrier 55.2 ± 0.7 kcal/mol; energy change -0.5 ± 0.7 kcal/mol  ([1,3] hydrogen shift)
2. C=C1C(S)=CSCC1O.N; barrier 61.5 ± 0.7 kcal/mol; energy change 10.9 ± 0.7 kcal/mol  (loss of ammonia)
3. NCC1=CCSC=C1S.O; barrier 62.9 ± 0.7 kcal/mol; energy change 11.2 ± 0.7 kcal/mol  (loss of water)
4. NCC1C(S)[CH-][S+]2CC1O2; barrier 67.2 ± 0.7 kcal/mol; energy change 51.5 ± 0.7 kcal/mol
5. NC[C@H]1[C@@H](S)[C@@H]2O[C@H]1CS2; barrier 67.3 ± 0.8 kcal/mol; energy change -0.4 ± 0.7 kcal/mol
6. NCC1C=CSC=C1S.O; barrier 68.9 ± 0.7 kcal/mol; energy change 10.7 ± 0.7 kcal/mol  (loss of water)
7. NC[C@@H]1[C@@H]2CSC[C@@]1(S)O2; barrier 70.0 ± 2.2 kcal/mol; energy change 14.1 ± 0.7 kcal/mol
8. NCCC(O)CSC=C=S; barrier 73.6 ± 0.7 kcal/mol; energy change 22.8 ± 0.7 kcal/mol
9. NC[C@@H]1[C@@H](O)[C@H]2SC[C@@]12S; barrier 83.5 ± 2.1 kcal/mol; energy change 19.6 ± 0.7 kcal/mol
10. CS/C=C(/S)C(C=O)CN; barrier 90.7 ± 0.7 kcal/mol; energy change 13.6 ± 0.7 kcal/mol
11. C=N.OC1CSC=C(S)C1; barrier 103.2 ± 0.7 kcal/mol; energy change 21.3 ± 0.7 kcal/mol
**O=C(O)C1COC2=CCCN21**
1. C1=C2OCCN2CC1.O=C=O; barrier 79.5 ± 0.8 kcal/mol; energy change -6.1 ± 0.8 kcal/mol  (loss of carbon dioxide)
2. OC(O)=C1COC2=CCCN21; barrier 81.5 ± 0.8 kcal/mol; energy change 26.2 ± 0.8 kcal/mol  ([1,3] hydrogen shift)
3. C=O.[O-]/C(O)=C\[N+]1=CCC=C1; barrier 93.8 ± 0.8 kcal/mol; energy change 40.4 ± 0.8 kcal/mol  (loss of formaldehyde)